Computed reactions and their energies (gas phase, electronic energies; relative to separate molecules; closed-shell steps only; ±0.6 kcal/mol)

reactant: O=C1NSC(=S)C1=C=C(Cl)Br
product: O=c1[nH]sc(SCl)c1C#CBr
reaction energy: 5.3 kcal/mol

reactant: O=C1NSC(=S)C1=C=C(Cl)Br
product: OC1=NSC(=S)C1=C=C(Cl)Br
reaction energy: 0.6 kcal/mol

---

reactant: NO.OC1C=CCC1
product: ON[C@H]1CC[C@@H](O)C1
reaction energy: -21.0 kcal/mol

reactant: NO.OC1C=CCC1
product: NO[C@H]1CCC[C@@H]1O
reaction energy: -17.7 kcal/mol

---

reactant: N#CC1C=CCC1.P
product: N#C[C@H]1CC[C@H](P)C1
reaction energy: -23.4 kcal/mol

reactant: N#CC1C=CCC1.P
product: N#C[C@H]1CCC[C@@H]1P
reaction energy: -22.9 kcal/mol